Lowest calculated barriers found (gas phase, electronic energies; relative to separate molecules; products apart, ions in contact; closed-shell steps only)

reaction, reaction energy, barrier (kJ/mol)
NOC1C=CCNS1>>C1=CSNCC1.N=O,106 ± 2,185 ± 3
NOC1C=CCNS1>>[NH3+]OC1=C[CH-]CNS1,246 ± 2,249 ± 2
NOC1C=CCNS1>>NO/C=C/CCN=S,129 ± 9,270 ± 2
NOC1C=CCNS1>>N=C/C=C\C(S)ON,21 ± 2,343 ± 9
CC(=O)C1(F)SS1=O.O=CSC=S>>O=CSC(S)CC(=O)C1(F)SS1=O,-78 ± 4,293 ± 4
C=C=C1SC1=O.NCO/C=C\S>>C=C(C([S-])=C=O)C(C=[SH+])OCN,-47 ± 9,63 ± 9
C=C=C1SC1=O.NCO/C=C\S>>C=CC(=S)C#[O+].NCO/C=C\[S-],-32 ± 9,64 ± 4